[1,3] hydrogen shift, calculated (gas phase, no zero-point energy; closed-shell steps only; from a machine-learned potential, ±0.02 eV)

(barrier, reaction energy; eV)
CS[Si](C)(F)C(C)=O → [CH2-][Si](F)([SH+]C)C(C)=O: 3.32, 2.81
CC(=O)C(C)(S)C=O → C=C(O)C(C)(S)C=O: 3.00, 0.46
NC(=S)C1(Cl)CC=CN1 → N=C(S)C1(Cl)CC=CN1: 1.71, 0.44
CC(C=O)C(=O)S → C/C(C=O)=C(/O)S: 2.70, 0.05
CCC1=CCC1C(C)=S → C=C(S)C1CC=C1CC: 2.59, 0.13